Loss of carbon monoxide, calculated (gas phase, no zero-point energy; relative to the pair in contact; products in contact; closed-shell steps only; ±0.7 kcal/mol)

(barrier, reaction energy; kcal/mol)
CSC(=O)CC1CCC1.[Br-] → BrCC1CCC1.C[S-].[C-]#[O+]: 65, 45
CSC(=O)CS.[Cl-] → C[S-].SCCl.[C-]#[O+]: 59, 41
CSC(C)=O.[Cl-] → CCl.C[S-].[C-]#[O+]: 58, 41
C#CCCC(=O)SC.[Br-] → C#CCCBr.C[S-].[C-]#[O+]: 64, 46
CSC(=O)CCC#N.[C-]#N → C[S-].N#CCCC#N.[C-]#[O+]: 56, 4
CSC(C)=O.[N-]=[N+]=[N-] → CN=[N+]=[N-].C[S-].[C-]#[O+]: 59, 31
CSC(=O)CC1CO1.C[O-] → COCC1CO1.C[S-].[C-]#[O+]: 42, -4
CSC(=O)CS(C)(=O)=O.C[S-] → CSCS(C)(=O)=O.C[S-].[C-]#[O+]: 51, 15
C=CCC(=O)SC.C=C[O-] → C=CCOC=C.C[S-].[C-]#[O+]: 50, 16
CSC(=O)Cc1ccncc1.[Cl-] → C=C1C=CN=CC1Cl.C[S-].[C-]#[O+]: 85, 72